[2+2] cycloaddition, calculated (gas phase, electronic energies; relative to separate molecules; closed-shell steps only; machine-learned potential)

barrier, reaction energy in kJ/mol
- C#CNC(C)=O.C=P(C)(C)C → CC(=O)NC1=CP(C)(C)(C)C1: 84 ± 3, -147 ± 3
- C#CCOC.C=P(C)(C)C → COCC1=CP(C)(C)(C)C1: 99 ± 3, -120 ± 3
- C=C/N=C/CF.C=CC#CCl → C=CC1=C(Cl)CC1/N=C/CF: 114 ± 9, -177 ± 3
- C#CO.O=CO → OC1=CC(O)O1: 195 ± 1, -72 ± 1
- C#CCCl.O=CO → OC1C=C(CCl)O1: 223 ± 2, -16 ± 2
- C#C.c1ccoc1 → C1=C[C@@H]2C=C[C@@H]2O1: 295 ± 1, -61 ± 1